Lowest calculated barriers found (gas phase, electronic energies; products apart; closed-shell steps only)

Reactions of Fc1c[nH]c2ccccc12

| product | barrier (kJ/mol) | reaction energy (kJ/mol) |
|---|---|---|
| FC1=c2ccccc2=NC1 | 222 ± 3 | +103 ± 3 |
| FC1=C2C=CC=CC2N=C1 | 234 ± 3 | +157 ± 3 |

Reactions of O=C(OC(F)(F)F)C1CC1

| product | barrier (kJ/mol) | reaction energy (kJ/mol) |
|---|---|---|
| O=C(F)C1CC1.O=C(F)F | 189 ± 3 | +34 ± 3 |
| FC(F)(F)OC1=CCCO1 | 261 ± 3 | +52 ± 3 |
| O=C=CCCOC(F)(F)F | 303 ± 3 | +52 ± 3 |
| C=C/C=C(\O)OC(F)(F)F | 309 ± 9 | +69 ± 3 |
| C=C(C)C(=O)OC(F)(F)F | 321 ± 9 | -26 ± 3 |
| OC(OC(F)(F)F)=C1CC1 | 348 ± 3 | +155 ± 3 |

Reactions of CO[C@@]12ON[C@@H]1[C@H]2N

| product | barrier (kJ/mol) | reaction energy (kJ/mol) |
|---|---|---|
| COC(=O)C(N)C=N | 86 ± 2 | -384 ± 2 |

Reactions of CC(C)=CCNCO

| product | barrier (kJ/mol) | reaction energy (kJ/mol) |
|---|---|---|
| C=O.CC(C)=CCN | 167 ± 2 | +74 ± 2 |
| C=CC(C)C.N=CO | 210 ± 2 | +14 ± 2 |
| C=NCC=C(C)C.O | 227 ± 2 | +49 ± 2 |
| CC(C)C1CNCO1 | 259 ± 2 | -41 ± 2 |
| CC1(C)CCNCO1 | 293 ± 3 | -64 ± 2 |

Reactions of C[C@@]1([C@@H](O)CCl)BO1

| product | barrier (kJ/mol) | reaction energy (kJ/mol) |
|---|---|---|
| C/C(=C/CCl)OBO | 101 ± 2 | -234 ± 2 |
| B=O.C/C=C(\O)CCl | 165 ± 2 | -62 ± 2 |
| C=C(BO)C(O)CCl | 182 ± 2 | -107 ± 2 |
| B=O.C/C(=C\O)CCl | 200 ± 2 | -56 ± 2 |
| C=C(O)C1(C)BO1.Cl | 281 ± 2 | +70 ± 2 |

Reactions of C=C1ON=C1N(S)CBr

| product | barrier (kJ/mol) | reaction energy (kJ/mol) |
|---|---|---|
| C=C=C(N=O)N(S)CBr | 192 ± 3 | +83 ± 3 |
| C=C1ONC12SN2CBr | 239 ± 3 | +68 ± 3 |
| C=C1[SH+]N(CBr)/C1=N/[O-] | 275 ± 3 | +237 ± 3 |